Isomers, calculated energies in kJ/mol (gas phase, electronic energies; best shapes found; machine-learned potential, ±2 kJ/mol)

isomer,energy
N=C(C=C=O)OCN,0
NCOC(N)=C=C=O,35
N=C(C#CO)OCN,132